Computed reactions and barriers (gas phase, electronic energies; relative to separate molecules; closed-shell steps only; ±0.8 kcal/mol)

CCC(/C(C)=C(/NC)[CH3:2])=[N:1]\C>>CC/C(=C(\C)C(NC)=[CH2:2])[NH:1]C
broken C2–H3; formed N1–H3
activation energy 24 kcal/mol; reaction energy 1 kcal/mol

CCC(=N\C)/[C:1](C)=C(\C)[NH:2]C>>CC/C(=N\C)[CH:1](C)/C(C)=[N:2]/C
broken N2–H3; formed C1–H3
activation energy 57 kcal/mol; reaction energy -5 kcal/mol

C/C(O)=[O+]/CCC([CH3:1])=[O:2]>>C/C(O)=[O+]/CCC(=[CH2:1])[OH:2]
broken C1–H3; formed O2–H3
activation energy 72 kcal/mol; reaction energy 14 kcal/mol

ClC1C[NH:2]C1=[O:1].S=c1oo[c:4](=[O:3])s1>>S=C1OO[C@:4]([O:1]C2=[N:2]C[C@H]2Cl)([OH:3])S1
broken N2–H5; formed O1–C4, H5–O3
activation energy 28 kcal/mol; reaction energy 18 kcal/mol